[R]C(Cl)CC[O-]: calculated barriers against R (gas phase, electronic energies; products in contact; lowest routes found)

R = methyl: CC(Cl)CC[O-] → C=CC.C=O.[Cl-]

R,barrier / eV,reaction energy / eV
amino,0.16 ± 0.02,-1.13 ± 0.02
methoxy,0.40 ± 0.02,-0.89 ± 0.02
methoxycarbonyl,0.47 ± 0.03,-0.71 ± 0.03
propynyl,0.54 ± 0.02,-1.03 ± 0.02
2-furyl,0.54 ± 0.03,-1.11 ± 0.03
vinyl,0.55 ± 0.02,-1.02 ± 0.02
silyl,0.55 ± 0.02,-0.92 ± 0.02
nitro,0.57 ± 0.02,-0.75 ± 0.03
mercapto,0.59 ± 0.02,-0.91 ± 0.02
ethyl,0.61 ± 0.02,-0.79 ± 0.02
chloro,0.62 ± 0.02,-0.88 ± 0.02
fluoro,0.63 ± 0.02,-0.76 ± 0.02
4-aminophenyl,0.64 ± 0.04,-0.92 ± 0.04
methyl,0.64 ± 0.02,-0.77 ± 0.02
4-methoxyphenyl,0.65 ± 0.04,-0.93 ± 0.04
acetamido,0.65 ± 0.03,-1.61 ± 0.03
H,0.65 ± 0.02,-0.76 ± 0.02
trifluoromethoxy,0.65 ± 0.03,-0.80 ± 0.03
chloromethyl,0.66 ± 0.02,-0.42 ± 0.02
cyclopropyl,0.66 ± 0.02,-0.85 ± 0.02
aminomethyl,0.67 ± 0.02,-0.64 ± 0.02
isopropenyl,0.67 ± 0.02,-0.80 ± 0.02
4-pyridyl,0.67 ± 0.03,-0.85 ± 0.03
cyanomethyl,0.67 ± 0.02,-0.37 ± 0.02
bromo,0.68 ± 0.02,-0.85 ± 0.02
carboxy,0.68 ± 0.02,-0.83 ± 0.02
2-oxopropyl,0.68 ± 0.03,-0.61 ± 0.03
phenoxy,0.68 ± 0.04,-0.72 ± 0.04
phenyl,0.69 ± 0.03,-0.93 ± 0.03
fluoromethyl,0.69 ± 0.02,-0.76 ± 0.02
dimethylphosphino,0.69 ± 0.02,-0.74 ± 0.02
4-fluorophenyl,0.71 ± 0.04,-0.90 ± 0.04
acetyl,0.71 ± 0.02,-0.68 ± 0.02
4-cyanophenyl,0.72 ± 0.04,-0.84 ± 0.04
4-chlorophenyl,0.72 ± 0.04,-0.89 ± 0.04
formyl,0.73 ± 0.02,-0.98 ± 0.02
trifluoromethyl,0.73 ± 0.03,-0.85 ± 0.03
difluoromethyl,0.75 ± 0.02,-0.67 ± 0.02
methylthio,0.76 ± 0.02,-0.89 ± 0.02
propargyl,0.78 ± 0.02,-0.50 ± 0.02
cyano,0.83 ± 0.02,-0.98 ± 0.02
methylsulfonyl,0.92 ± 0.03,-0.81 ± 0.03
carboxymethyl,0.93 ± 0.03,-0.76 ± 0.03
methylsulfinyl,0.94 ± 0.02,-0.93 ± 0.02
isopropyl,0.98 ± 0.02,-0.80 ± 0.02
trimethylsilyl,1.02 ± 0.03,-0.88 ± 0.03
methoxymethyl,1.11 ± 0.02,-0.75 ± 0.03